Loss of acetylene, calculated (gas phase, electronic energies; products apart; closed-shell steps only; machine-learned potential)

reaction energy, barrier in kcal/mol
- C#CP(N)C#CCC → C#C.CC=C=C=PN: 31.7 ± 0.6, 59.5 ± 0.6
- C=CC(C)(N=C)C(=O)C=S → C#C.C/N=C(\C)C(=O)C=S: 32.5 ± 0.7, 64.1 ± 0.7
- C#CP(N)C#CCC → C#C.CCC#CP=N: 31.9 ± 0.6, 72.5 ± 0.6
- C=CC1CC=C1F → C#C.FC1=CCC1: 39.3 ± 0.5, 73.9 ± 0.5
- C=CC(=C=C=O)CO → C#C.O=CC#CCO: 47.6 ± 0.3, 77.3 ± 0.3
- C=CC(CF)C(=O)F → C#C.O/C(F)=C/CF: 60.0 ± 0.6, 79.0 ± 0.6